Calculated reactions, lowest barriers found (electronic energies, gas phase; reactants and products apart; from a machine-learned potential)

reaction, barrier, reaction energy (kcal/mol)
CS.O=C(O)CC1CN1 -> CSC(O)(O)CC1CN1 | 44.2 ± 0.6 | +4.3 ± 0.6
CS.O=C(O)CC1CN1 -> CSC(=O)CC1CN1.O | 44.2 ± 0.6 | +1.6 ± 0.6
C#CCC1CN1.CS -> C=C(CC1CN1)SC | 50.9 ± 0.6 | -37.0 ± 0.6
C#CCC1CN1.CS -> C=C(CS)CC1CN1 | 76.7 ± 2.1 | -37.9 ± 0.6
CS.N#Cc1ccc(C2CN2)cc1 -> CSC(=N)c1ccc(C2CN2)cc1 | 48.7 ± 0.9 | -10.3 ± 0.9
CC(=O)OC1CN1.CO -> CO[C@](C)(O)O[C@H]1CN1 | 38.9 ± 0.6 | -3.0 ± 0.6
CC(=O)OC1CN1.CO -> COC(C)=O.OC1CN1 | 42.2 ± 0.6 | -4.6 ± 0.6
CO.N#CCC1CN1 -> COC(=N)CC1CN1 | 51.9 ± 0.6 | -12.8 ± 0.6
CO.N#CCC1CN1 -> COC(CN)CC#N | 60.6 ± 0.6 | -28.2 ± 0.6
CO.N#CCC1CN1 -> CO/N=C/CC1CN1 | 86.0 ± 0.6 | +26.6 ± 0.6
C#CCC1CN1.CO -> C=C(CC1CN1)OC | 48.0 ± 0.6 | -34.4 ± 0.6
C#CCC1CN1.CO -> CO/C=C/CC1CN1 | 50.7 ± 0.6 | -31.8 ± 0.6
C#CCC1CN1.CO -> C=C(CO)CC1CN1 | 63.8 ± 0.6 | -38.4 ± 0.6
C#CCC1CN1.CO -> C/C=C(\O)CC1CN1 | 77.6 ± 0.6 | -49.7 ± 0.6